Isomers, calculated energies in kcal/mol (gas phase, no zero-point energy; best shapes found)

N#C[C@](Cl)(ON)[C@H]1PS1  0.0
N#CC(Cl)(ON)C(=P)S  20.7 ± 0.6
N#CC(Cl)(ON)C(P)=S  20.7 ± 0.6

---

NC1C=NCNC1  0.0
C=NCC(N)C=N  11.6 ± 0.5
C1NC[C@H]2N[C@H]2N1  13.7 ± 0.5
CNC/N=C\C=N  18.4 ± 0.5
C=NCN/C=C/N  20.1 ± 0.5

---

N/N=N/O  0.0
NNN=O  5.8 ± 0.3
[NH-]/[NH+]=N\O  17.9 ± 0.3
N=NON  24.4 ± 0.3
ON1NN1  44.4 ± 0.3

---

C=C/C(=N/O)C(=C)F  0.0
C=CC1=NOC1(C)F  2.7 ± 0.6
C=C(F)/C(=C/C)N=O  11.3 ± 0.6
C=C(F)/C(=C\C)N=O  11.8 ± 0.6
C=C/C(N=O)=C(/C)F  12.4 ± 0.6
CC1(F)CC=C1N=O  18.6 ± 2.1
CC(F)=C=CCN=O  29.7 ± 0.6

---

C=C1CC(N)=NC=N1  0.0
C=C1CC(=N)N=CN1  1.4 ± 0.6
C=C(C)N/C=N\C#N  16.1 ± 0.6
C=C1C=C([NH-])NC=[NH+]1  25.7 ± 0.6

---

C=C/N=C/COC(C)O  0.0
C=C/N=C\C(C)OCO  6.6 ± 0.6
C=CN(O)[C@H]1CO[C@H]1C  45.0 ± 0.6
C=CN(O)[C-]1C[OH+]C1C  125.7 ± 0.6

---

CC(Br)C(=O)F  0.0
C=CC(O)(F)Br  20.3 ± 0.4
C[C@H]1O[C@]1(F)Br  34.8 ± 0.4

---

C[Si](C)(Cl)Cc1ccco1  0.0
C[Si](C)(Cl)/C=C1/C=CCO1  11.8 ± 0.7
C=C=C/C=C\O[Si](C)(C)Cl  16.0 ± 0.7
C[Si@]1(Cl)CC2=CC[C@@H](C1)O2  20.3 ± 0.7
C[Si@@]1(Cl)C[C@@]2(C=CCO2)C1  26.6 ± 0.7
C[Si](C)(Cl)C=C=CCC=O  31.5 ± 0.7
C[Si](C)(Cl)C=C=C/C=C\O  33.9 ± 0.8

---

C=N/N=C(/CCC)CSC  0.0
CC/C=C(CSC)\N=N\C  7.8 ± 0.7
CCC1C(CSC)=NN1C  11.5 ± 0.7
C/C=C\[C-](CSC)/[NH+]=N/C  27.1 ± 0.7

---

CCN/C=C(\C(=O)O)C1CC1  0.0
CC/N=C/C(=C(O)O)C1CC1  14.5 ± 0.8
CCO/C(O)=C(\C=N)C1CC1  34.8 ± 0.8